Isomers, calculated energies in kcal/mol (electronic energies, gas phase; best shapes found; machine-learned potential)

isomer,energy
CC(=O)C=C=C=O,0.0
CC(=O)C1=CC1=O,10.5 ± 0.3
C=C(O)C#CC=O,12.3 ± 0.3
CC(O)=C=C=C=O,18.8 ± 0.3
O=C=CC1=C(O)C1,29.1 ± 0.3

---

isomer,energy
CN/C=C(\Cl)C=S,0.0
C/N=C/C(Cl)=C/S,4.5 ± 0.5
CNC1SC=C1Cl,11.9 ± 0.5

---

isomer,energy
NC1OC=CC(=O)C1=O,0.0
[NH2+]=C1OC2CC(=C1[O-])O2,65.8 ± 2.1
N[C@@H]1O[C@H]2C=C(O2)C1=O,68.7 ± 0.6

---

isomer,energy
CN1SCCC(Cl)=C1N,0.0
C/N=C(\N)C(Cl)CC=S,0.4 ± 0.7
C[NH+]1SCCC(Cl)=C1[NH-],44.2 ± 0.6

---

isomer,energy
CC(=N)C(C)C=O,0.0
C/C=C(C)\N=C\O,1.8 ± 0.5
C/C=C(C)/N=C\O,3.5 ± 0.5
CC1=N[C@@H](O)[C@H]1C,13.3 ± 0.5
C=C1N[C@@H](O)[C@H]1C,15.6 ± 0.5

---

isomer,energy
C=C1SCC1C(=O)O,0.0
C#CC(CS)C(=O)O,17.3 ± 0.6
C#CC1CSC1(O)O,36.9 ± 0.6

---

isomer,energy
C=NC(BC)=C(CC)CC,0.0
CBC(=N/C)/C(=C/C)CC,4.2 ± 0.7
C=[NH+]C(=[BH-]\C)/C(=C/C)CC,11.0 ± 0.7

---

isomer,energy
C#C/C(O)=P\CC,0.0
C#C/C(O)=P/CC,0.0
CCP12=CC1=C2O,35.7 ± 0.5

---

isomer,energy
C=C1SC1(N)CSCN,0.0
C#CC(N)(S)CSCN,17.0 ± 0.6
C#CC([NH3+])([S-])CSCN,30.6 ± 0.6

---

isomer,energy
C=CC(=S)ON,0.0
NO/C=C/C=S,8.4 ± 0.4
NOCC=C=S,19.2 ± 0.4
NOCC#CS,33.2 ± 0.4
NOC1C=C1S,42.9 ± 0.4